Calculated start, saddle point and product (gas phase, electronic energies; from a machine-learned potential, ±2 kJ/mol)

COC(N)(O)[SiH2]C → COC(=O)[SiH2]C.N (loss of ammonia)

Reactant (Å):
C 2.1 -1.6 0.7
O 0.9 -1.4 0.0
C 0.3 -0.1 0.1
N -0.1 0.0 1.5
O 1.3 0.9 -0.1
Si -1.0 -0.0 -1.2
C -1.8 1.6 -1.1
H 2.3 -2.7 0.7
H 2.0 -1.4 1.8
H 2.9 -1.1 0.3
H -0.7 -0.8 1.8
H -0.7 0.9 1.6
H 1.7 1.1 0.7
H -2.0 -1.1 -1.0
H -0.4 -0.2 -2.5
H -2.4 1.7 -0.2
H -1.1 2.4 -1.1
H -2.5 1.8 -1.9

Transition state (Å), 155 kJ/mol above it:
C 2.1 -1.7 0.6
O 0.8 -1.5 0.1
C 0.4 -0.2 0.0
N -0.1 0.2 1.5
O 1.3 0.8 -0.0
Si -1.0 -0.0 -1.3
C -1.7 1.7 -1.1
H 2.3 -2.8 0.5
H 2.2 -1.5 1.6
H 2.8 -1.2 0.0
H -0.1 -0.5 2.2
H -0.9 0.8 1.6
H 0.9 0.9 1.3
H -2.0 -1.0 -1.1
H -0.3 -0.2 -2.6
H -2.3 1.8 -0.2
H -0.9 2.4 -1.1
H -2.4 1.9 -1.9

Product (Å), at -49 kJ/mol:
C 2.4 -1.8 0.2
O 1.1 -1.6 -0.4
C 0.7 -0.3 -0.5
N -0.9 0.5 2.0
O 1.4 0.6 -0.0
Si -1.0 -0.1 -1.3
C -1.5 1.7 -1.2
H 2.6 -2.9 0.2
H 2.4 -1.4 1.2
H 3.2 -1.3 -0.3
H -0.6 -0.4 2.5
H -1.4 1.0 2.7
H -0.1 1.0 1.8
H -1.9 -1.0 -0.8
H -0.7 -0.4 -2.8
H -1.8 1.9 -0.1
H -0.7 2.4 -1.5
H -2.4 1.9 -1.8

Bond lengths, start to saddle to product (Å; atoms in order): C3-N4 1.46, 1.59, 3.08; O5-H13 0.96, 1.36, 2.43; N4-H13 2.25, 1.21, 1.01